Lowest calculated barriers found (electronic energies, gas phase; relative to the pair in contact; products in contact; machine-learned potential)

Reactant: CC(N)Cl.[BH4-]
Product: B.CCN.[Cl-]
Reaction energy: -7.2 ± 0.3 kcal/mol
Barrier: 10.6 ± 0.4 kcal/mol

Reactant: CC(N)Cl.[BH4-]
Product: CCCl.[BH3-]N
Reaction energy: -9.2 ± 0.4 kcal/mol
Barrier: 78.7 ± 0.4 kcal/mol

Reactant: CC(N)Cl.[BH4-]
Product: N.[BH3-]C(C)Cl
Reaction energy: -14.3 ± 0.3 kcal/mol
Barrier: 78.8 ± 0.4 kcal/mol

Reactant: COC(=O)CCCl.[BH4-]
Product: B.CCC(=O)OC.[Cl-]
Reaction energy: -10.7 ± 0.6 kcal/mol
Barrier: 18.9 ± 0.6 kcal/mol

Reactant: COC(=O)CCCl.[BH4-]
Product: BOC.O=[C-]CCCl.[H][H]
Reaction energy: 47.4 ± 0.6 kcal/mol
Barrier: 96.5 ± 2.1 kcal/mol

Reactant: CC(Cl)c1ccccc1.[F-]
Product: C=Cc1ccccc1.F.[Cl-]
Reaction energy: -15.6 ± 0.7 kcal/mol
Barrier: 12.3 ± 0.7 kcal/mol

Reactant: CC(Cl)c1ccccc1.[F-]
Product: CC(F)c1ccccc1.[Cl-]
Reaction energy: -24.6 ± 0.7 kcal/mol
Barrier: 13.3 ± 0.7 kcal/mol

Reactant: CC(Cl)c1ccccc1.[F-]
Product: C/C=C1/C=CC=CC1F.[Cl-]
Reaction energy: 9.9 ± 0.7 kcal/mol
Barrier: 22.3 ± 0.7 kcal/mol

Reactant: CC(Cl)c1ccccc1.[F-]
Product: CC=C1C=CC(F)C=C1.[Cl-]
Reaction energy: 6.5 ± 0.7 kcal/mol
Barrier: 22.5 ± 0.7 kcal/mol

Reactant: CC(Cl)c1ccccc1.[F-]
Product: C[CH-]Cl.Fc1ccccc1
Reaction energy: 56.4 ± 0.7 kcal/mol
Barrier: 67.4 ± 0.7 kcal/mol

Reactant: CC(Cl)c1ccccc1.[F-]
Product: CF.Cl[CH-]c1ccccc1
Reaction energy: 37.9 ± 0.7 kcal/mol
Barrier: 84.0 ± 0.7 kcal/mol

Reactant: C[S-].ClCCc1ccco1
Product: CSCCc1ccco1.[Cl-]
Reaction energy: -28.6 ± 0.7 kcal/mol
Barrier: 10.3 ± 0.7 kcal/mol

Reactant: C[S-].ClCCc1ccco1
Product: C=Cc1ccco1.CS.[Cl-]
Reaction energy: -15.6 ± 0.7 kcal/mol
Barrier: 20.2 ± 0.7 kcal/mol

Reactant: C[S-].ClCCc1ccco1
Product: CS/C(=C/C=C\[O-])CCCl
Reaction energy: -4.7 ± 0.7 kcal/mol
Barrier: 51.2 ± 0.7 kcal/mol